Reactions found by calculation (electronic energies, gas phase; products apart; closed-shell steps only; machine-learned potential, ±0.6 kcal/mol)

reactant: CC[P:1]([OH:2])[CH:3](C)CO
product: CC/[P:1]=[C:3](\C)CO.[OH2:2]
bonds: broken P1–O2, C3–H4; formed O2–H4
barrier: 68 kcal/mol
reaction energy: +34 kcal/mol

reactant: CC[P:1](O)[CH:2](C)[CH2:3][OH:4]
product: CC[P:1](O)[OH:4].C[CH:2]=[CH2:3]
bonds: broken P1–C2, C3–O4; formed P1–O4
barrier: 68 kcal/mol
reaction energy: -2 kcal/mol

reactant: CCP(O)[CH:1](C)[CH2:2][OH:3]
product: CCP(O)[C:1](C)=[CH2:2].[OH2:3]
bonds: broken C1–H4, C2–O3; formed O3–H4
barrier: 68 kcal/mol
reaction energy: +10 kcal/mol

reactant: CC(CO)[P:2]([CH2:1]C)[OH:3]
product: CC(CO)[P:2]=[O:3].C[CH3:1]
bonds: broken C1–P2, O3–H4; formed C1–H4
barrier: 70 kcal/mol
reaction energy: +19 kcal/mol

reactant: CC[P:1]([OH:2])[CH:3](C)CO
product: CC[P:1]=[O:2].C[CH2:3]CO
bonds: broken P1–C3, O2–H4; formed C3–H4
barrier: 72 kcal/mol
reaction energy: +23 kcal/mol

reactant: CCP(O)[CH:1](C)[CH2:2][OH:3]
product: CCP(O)[CH2:1]C.[CH2:2]=[O:3]
bonds: broken C1–C2, O3–H4; formed C1–H4
barrier: 93 kcal/mol
reaction energy: +19 kcal/mol